Easiest reactions found, calculated (gas phase, no zero-point energy; products apart; ±0.5 kcal/mol)

NC1=C(CS)C1
- C=C1CC1=N.S: activation energy 40 kcal/mol, reaction energy 18 kcal/mol  (loss of hydrogen sulfide)
- C=C1CC1(N)S: activation energy 43 kcal/mol, reaction energy -9 kcal/mol  ([1,3] shift of a group)
- N=C1CC1CS: activation energy 43 kcal/mol, reaction energy -12 kcal/mol
- C=C1C=C1N.S: activation energy 49 kcal/mol, reaction energy 20 kcal/mol  (loss of hydrogen sulfide)
- N=C1C/C1=C\S.[H][H]: activation energy 65 kcal/mol, reaction energy 30 kcal/mol  (loss of hydrogen)
- CC(=C=N)CS: activation energy 76 kcal/mol, reaction energy -25 kcal/mol
- N=C1C=C1CS.[H][H]: activation energy 78 kcal/mol, reaction energy 34 kcal/mol  (loss of hydrogen)